Partners for O=C(O)CC1CO1: lowest computed barriers found (gas phase, electronic energies; reactants and products apart)

| partner | products | barrier (kJ/mol) | reaction energy (kJ/mol) |
|---|---|---|---|
| vinyl alcohol | C[C@H](O)OC(=O)C[C@@H]1CO1 | 82 ± 2 | -83 ± 2 |
| hydrogen cyanide | N=COC(=O)CC1CO1 | 97 ± 3 | -15 ± 3 |
| hydrogen chloride | OC(O)(Cl)CC1CO1 | 98 ± 2 | 9 ± 2 |
| 1,3-butadiene | C=C[C@H](C)OC(=O)C[C@@H]1CO1 | 151 ± 2 | -57 ± 2 |
| methylamine | CNC(=O)CC1CO1.O | 158 ± 3 | -33 ± 3 |
| silane | O[C@H](C[C@H]1CO1)O[SiH3] | 164 ± 2 | -113 ± 2 |
| formonitrile oxide | O=C(CC1CO1)O/N=C\O | 171 ± 3 | -119 ± 3 |
| water | OC(O)(O)CC1CO1 | 174 ± 1 | -3 ± 1 |